Calculated reactions, lowest barriers found (electronic energies, gas phase; products apart; closed-shell steps only)

# CC[C@@]1(C)[C@H](F)[C@@H]1N
- CC/C(C)=C/C=N.F: Ea = 156 ± 3 kJ/mol; ΔE = -28 ± 2 kJ/mol
- C/C=C(/C)C(F)CN: Ea = 256 ± 3 kJ/mol; ΔE = -49 ± 2 kJ/mol
- C/C=C(\C)C(N)CF: Ea = 283 ± 2 kJ/mol; ΔE = -41 ± 2 kJ/mol
- CC/C(C)=C(/N)CF: Ea = 289 ± 2 kJ/mol; ΔE = -57 ± 2 kJ/mol
- CCC(C)(N)/C=C\F: Ea = 344 ± 9 kJ/mol; ΔE = -37 ± 2 kJ/mol


# NC(=O)CC(Cl)c1cccs1
- O=C1C[C@@H](Cl)[C@@]2(CC=CS2)N1: Ea = 302 ± 3 kJ/mol; ΔE = +28 ± 3 kJ/mol
- O=C1C[C@@H](Cl)[C@]2(CC=CS2)N1: Ea = 308 ± 3 kJ/mol; ΔE = +33 ± 3 kJ/mol
- N=C1C[C@@H](Cl)[C@H]2SC=C[C@@H]2O1: Ea = 316 ± 3 kJ/mol; ΔE = +128 ± 3 kJ/mol
- N=C1C[C@@H](Cl)[C@@H]2SC=C[C@H]2O1: Ea = 323 ± 3 kJ/mol; ΔE = +122 ± 3 kJ/mol
- O=C1C[C@@H](Cl)[C@H]2SC=C[C@@H]2N1: Ea = 329 ± 3 kJ/mol; ΔE = +51 ± 3 kJ/mol
- N.O=C=CC(Cl)c1cccs1: Ea = 336 ± 3 kJ/mol; ΔE = +170 ± 3 kJ/mol
- NC1=C[C@@H](Cl)[C@@]2(CC=CS2)O1: Ea = 339 ± 3 kJ/mol; ΔE = +122 ± 3 kJ/mol
- CC(Cl)c1cccs1.N=C=O: Ea = 362 ± 3 kJ/mol; ΔE = +65 ± 3 kJ/mol
- C=C(Cl)c1cccs1.NC=O: Ea = 383 ± 9 kJ/mol; ΔE = +112 ± 3 kJ/mol
- N=C(O)CC(Cl)c1cccs1: Ea = 392 ± 9 kJ/mol; ΔE = +52 ± 3 kJ/mol